Calculated reactions, lowest barriers found (gas phase, no zero-point energy; products apart; closed-shell steps only; from a machine-learned potential)

NCSSCc1ccc(C(F)(F)F)cc1

| product | reaction energy (kcal/mol) | barrier (kcal/mol) |
|---|---|---|
| FC(F)(F)c1ccc(C=S)cc1.NCS | +26 ± 1 | 67 ± 1 |
| FC(F)(F)C1=C[C@@H]2NCSSC[C@H]2C=C1 | +24 ± 1 | 74 ± 1 |

BrCSSCCc1ccccc1

| product | reaction energy (kcal/mol) | barrier (kcal/mol) |
|---|---|---|
| S=CBr.SCCc1ccccc1 | +28 ± 1 | 71 ± 1 |
| S=CCc1ccccc1.SCBr | +30 ± 1 | 74 ± 1 |

C#CCSSCCF

| product | reaction energy (kcal/mol) | barrier (kcal/mol) |
|---|---|---|
| C=C=CSSCCF | -2 ± 1 | 45 ± 1 |
| C#CCSSC=C.F | +13 ± 1 | 64 ± 1 |
| C#CCSS.C=CF | +25 ± 1 | 66 ± 1 |
| C#CC=S.FCCS | +28 ± 1 | 68 ± 1 |
| C#CCS.FCC=S | +32 ± 1 | 71 ± 1 |

C=CCCC(C)(C)CC=C

| product | reaction energy (kcal/mol) | barrier (kcal/mol) |
|---|---|---|
| C=CC.C=CCC=C(C)C | +21 ± 1 | 59 ± 1 |

CSSCCC#N

| product | reaction energy (kcal/mol) | barrier (kcal/mol) |
|---|---|---|
| C=CC#N.CSS | +26 ± 1 | 63 ± 1 |
| CS.N#CCC=S | +32 ± 1 | 70 ± 1 |
| C=S.N#CCCS | +33 ± 1 | 73 ± 1 |
| CSSC(C)C#N | 0 ± 1 | 89 ± 1 |
| CSSCC1C=N1 | +45 ± 1 | 89 ± 2 |
| CSSCC=C=N | +27 ± 1 | 93 ± 1 |

C=CCCSSCC(F)(F)F

| product | reaction energy (kcal/mol) | barrier (kcal/mol) |
|---|---|---|
| C=CC=C.FC(F)(F)CSS | +21 ± 1 | 73 ± 1 |
| C=CCC=S.FC(F)(F)CS | +27 ± 1 | 73 ± 1 |
| C=CCCSSC=C(F)F.F | +30 ± 1 | 75 ± 1 |

C=CCCSSCc1cccs1

| product | reaction energy (kcal/mol) | barrier (kcal/mol) |
|---|---|---|
| C=CCC=S.SCc1cccs1 | +32 ± 1 | 76 ± 1 |
| c1csc(CSSCC2CC2)c1 | +9 ± 1 | 79 ± 2 |
| C=CC[C@@H]1SSC[C@H]2C=C[C@H]1S2 | +60 ± 1 | 84 ± 1 |
| C=CC[C@@H]1SSC[C@@H]2C=C[C@@H]1S2 | +59 ± 1 | 87 ± 1 |
| C=CCCSSC=C=C/C=C\S | +51 ± 1 | 97 ± 1 |
| C=CCCSSCC=C=CC=S | +49 ± 1 | 107 ± 1 |
| C=C=CC(=S)CSSCCC=C | +46 ± 1 | 110 ± 1 |

C=C[C@@](N)(C#N)CS[C@@H](N)O

| product | reaction energy (kcal/mol) | barrier (kcal/mol) |
|---|---|---|
| C=CC(N)(C#N)CS.N=CO | +11 ± 1 | 50 ± 1 |
| C=C[C@@]1(N)N=C1CS[C@@H](N)O | +33 ± 1 | 67 ± 2 |
| C#C.N=C=C(N)CSC(N)O | +67 ± 1 | 82 ± 1 |
| C=C.N#CC(=N)CSC(N)O | +23 ± 1 | 86 ± 2 |
| C=C[C@@]1(N)[C]N[C@](N)(O)SC1 | +34 ± 1 | 95 ± 2 |

C=CSSN(C)S

| product | reaction energy (kcal/mol) | barrier (kcal/mol) |
|---|---|---|
| CC=S.C[N+](=S)[S-] | +27 ± 1 | 47 ± 1 |
| C/N=S1\SC1CS | +12 ± 1 | 49 ± 1 |
| C=CSN(C)SS | +1 ± 1 | 61 ± 1 |
| CN1SCCSS1 | -12 ± 1 | 62 ± 1 |

C[C@@H]1C2=C=C(O)[C@@H](C)SN21

| product | reaction energy (kcal/mol) | barrier (kcal/mol) |
|---|---|---|
| C/C=C(\O)C#CC(C)N=S | -7 ± 2 | 14 ± 1 |
| C[C@@H]1C2=CC(=O)[C@@H](C)SN21 | -39 ± 1 | 36 ± 1 |
| CC1=C(O)C#CC(C)NS1 | -21 ± 1 | 44 ± 1 |
| CC1N=C1C#CO.CC=S | +21 ± 1 | 48 ± 1 |
| CC1=NSC(C)C(O)=C=C1 | -35 ± 1 | 52 ± 1 |

CP(C)CSSCc1ccccc1

| product | reaction energy (kcal/mol) | barrier (kcal/mol) |
|---|---|---|
| CP(C)CS.S=Cc1ccccc1 | +26 ± 1 | 70 ± 1 |
| C=PC.[CH2-][SH+]SCc1ccccc1 | +86 ± 1 | 82 ± 1 |

CC1CSC=C(F)N1C

| product | reaction energy (kcal/mol) | barrier (kcal/mol) |
|---|---|---|
| C/N=C(\F)C=S.C=CC | +31 ± 1 | 46 ± 1 |
| C/C=C/SC/C(F)=N/C | +6 ± 1 | 74 ± 1 |
| C=CCS/C=C(/F)NC | +16 ± 1 | 74 ± 1 |
| C=C(C)N(C)C(F)C=S | +20 ± 1 | 85 ± 1 |